Hydrogen shift: 10 computed examples (electronic energies, gas phase; closed-shell steps only; machine-learned potential)

barrier, reaction energy in kcal/mol
- CC1=CSN=C(F)C1CN → CC1=C[SH+][N-]C(F)=C1CN: 39.1 ± 0.7, +32.6 ± 0.7
- CC1=C(C)C(C#N)CN1 → CC1=[NH+][CH-][C@H](C#N)[C@@H]1C: 60.5 ± 0.7, +33.9 ± 0.6
- FC1=C(Br)CCN1S → FC1=[N+](S)[CH-]CC1Br: 66.8 ± 0.6, +29.9 ± 0.6
- CC1(O)C=CC(=O)NC1 → CC1(O)C=[NH+]C([O-])=CC1: 68.1 ± 0.6, +41.1 ± 0.6
- N=C=C1CC(Cl)C=N1 → [NH+]#CC1=CC(Cl)C[N-]1: 70.9 ± 0.6, +45.5 ± 2.1
- CC1=C(Cl)CN(C)C(=O)C1 → CC1=C(Cl)C[NH+](C)C([O-])=C1: 73.7 ± 0.7, +33.2 ± 0.7
- C=CC1=C(Br)OCC1 → C=CC1C[CH-][O+]=C1Br: 75.0 ± 0.6, +51.4 ± 2.1
- CC1(C)CN(N)C(O)(Cl)CN1 → CC1(C)[CH-]N(N)C(O)(Cl)C[NH2+]1: 78.2 ± 0.8, +71.0 ± 0.8
- C[C@H]1OC[C@H]1CC=O → CC1[OH+]C[C-]1CC=O: 90.9 ± 0.3, +82.5 ± 0.3
- FC1COC12CC2 → F[C-]1C[OH+]C12CC2: 93.6 ± 0.5, +91.3 ± 0.5